Calculated reactions, lowest barriers found (gas phase, electronic energies; relative to separate molecules; products apart, ions in contact)

product, reaction energy, barrier (kJ/mol)

Start: O=[N+]([O-])[C@H]1N[C@@H]1c1ccncc1
[O-][N+]([O-])=C/[NH+]=C\c1ccncc1	73 ± 4	175 ± 4  (ring opening)
N=CC(ON=O)c1ccncc1	-36 ± 4	230 ± 4
[O-]/[N+](O)=C1\NC1c1ccncc1	137 ± 4	284 ± 4  ([1,3] hydrogen shift)
[O-]N(O)C1[NH+]=C1c1ccncc1	227 ± 9	303 ± 9  ([1,4] hydrogen shift)
O=[N+](O)[C@H]1N[C@@H]1C1=C=C[N-]C=C1	309 ± 9	389 ± 9  (hydrogen shift)

---

Start: CC(P)(CN)/C(C=S)=C/CS
CC(P)(CN)C1=CCSSC1	-88 ± 3	191 ± 3
CC(P)(CN)C1=CSSCC1	-92 ± 3	206 ± 9
C=N.CC(P)/C(C=S)=C/CS	81 ± 3	411 ± 3
CC(=P)/C(C=S)=C/CS.CN	82 ± 3	434 ± 3  (loss of methylamine)

---

Start: CC[C@]1(F)N[C@@H]1O
CCC(N)(F)C=O	-90 ± 2	179 ± 2
CC[C-](F)/[NH+]=C\O	136 ± 2	234 ± 9  (ring opening)

---

Start: CC(=N)C12O[S+]1[C-]2C.O=C1CC(=S)S1
CC(=[NH2+])C12O[S+]1[C-]2C.[O-]C1=CC(=S)S1	73 ± 4	78 ± 4  (hydrogen transfer between molecules)
CC(=N)[C@]12OS[C@@]1(C)[C@]1(CC(=O)S1)S2	-81 ± 4	131 ± 10

---

Start: CC(=N)OC1=CS1
CC#N.O=C=CS	-146 ± 2	66 ± 2
CC#N.O=C1CS1	-151 ± 2	87 ± 2
CC1=NCC(=S)O1	-262 ± 2	93 ± 2
N=C1CCC(=S)O1	-262 ± 2	110 ± 2

---

Start: CC#CC(C)C.CN(C)CN=S
CC(C)=C=C(C)SNCN(C)C	-163 ± 9	22 ± 9  (addition)

---

Start: C[C@H](N)/C(=C(\N)O)[C@@H](N)Cl
C[C@H](N)/C(=C(\[NH3+])[O-])[C@@H](N)Cl	76 ± 3	171 ± 3  ([1,3] hydrogen shift)
C[C@@H]1N[C@]1([C@@H](N)O)[C@@H](N)Cl	79 ± 3	419 ± 3

---

Start: CC[C@H]1N[C@H]1C1CC1
CC[CH-]/[NH+]=C\C1CC1	94 ± 2	215 ± 3  (ring opening)
CCC(=N)CC1CC1	-72 ± 2	262 ± 9
C/C=C/C(N)C1CC1	-40 ± 2	291 ± 2